Partners for CP(C)C1=CC(=O)C=CC1=O: lowest calculated barriers found (gas phase, electronic energies; relative to separate molecules; from a machine-learned potential, ±0.9 kcal/mol)

hydrogen bromide: CP(C)C1(Br)CC(=O)C=CC1=O, barrier 37 kcal/mol, ΔE -14 kcal/mol
1,3-butadiene: CP(C)C1=CC(=O)C=CC12CC=CCO2, barrier 28 kcal/mol, ΔE -19 kcal/mol
silane: CP(C)C1=CC(O[SiH3])C=CC1=O, barrier 40 kcal/mol, ΔE -35 kcal/mol
hydrogen chloride: CP(C)C1=CC(O)(Cl)C=CC1=O, barrier 23 kcal/mol, ΔE -4 kcal/mol